Calculated reaction path (gas phase, electronic energies; ±0.6 kcal/mol)

FC(F)(F)C1CO1.[BH4-] → B.CC([O-])C(F)(F)F

Reactant (Å):
C 1.0 -0.2 0.8
O 1.0 -1.6 0.3
C 0.6 -0.6 -0.6
C 1.5 -0.4 -1.7
F 2.8 -0.3 -1.4
F 1.4 -1.4 -2.6
F 1.2 0.7 -2.4
H 2.0 0.2 0.9
H 0.2 0.0 1.5
H -0.5 -0.6 -0.8
B -2.2 0.8 1.1
H -2.2 -0.2 0.3
H -1.8 0.4 2.2
H -1.5 1.6 0.6
H -3.3 1.2 1.2

Transition state (Å), 16.2 kcal/mol above it:
C 0.3 -0.6 0.7
O 1.0 -2.1 -0.1
C 0.3 -1.1 -0.7
C 1.1 -0.4 -1.7
F 2.3 0.1 -1.3
F 1.4 -1.2 -2.8
F 0.4 0.7 -2.2
H 1.3 -0.1 1.0
H -0.4 -1.0 1.4
H -0.7 -1.4 -1.1
B -1.4 1.4 1.3
H -2.4 0.7 0.9
H -1.2 1.2 2.5
H -0.4 0.9 0.7
H -1.5 2.6 1.0

Product (Å), at -6.1 kcal/mol:
C 0.0 -0.4 0.7
O 1.1 -2.3 -0.2
C 0.4 -1.2 -0.6
C 1.1 -0.3 -1.6
F 2.3 0.1 -1.1
F 1.4 -1.0 -2.7
F 0.4 0.7 -2.0
H 0.9 -0.0 1.2
H -0.6 -1.0 1.3
H -0.6 -1.4 -1.1
B -1.4 1.4 1.3
H -2.5 0.8 1.1
H -0.9 1.4 2.4
H -0.5 0.6 0.3
H -1.2 2.3 0.6

Changing bonds at start, saddle and product (Å; atoms numbered as listed): C1–O2 1.44, 1.83, 2.37; B11–H14 1.23, 1.28, 1.57; C1–H14 3.09, 1.67, 1.13